Computed reactant, transition state and product (gas phase, electronic energies; ±0.7 kcal/mol)

BrC12OCCC1=CCSO2 → Br.C1=CC2=C(OCC2)OS1 (loss of hydrogen bromide)

Start (Å)
Br -1.88 -1.32 -1.11
C -0.99 0.36 -0.25
O -1.68 0.66 0.88
C -1.18 -0.20 1.92
C 0.32 -0.33 1.64
C 0.38 -0.08 0.15
C 1.38 -0.13 -0.72
C 1.09 0.19 -2.15
S 0.09 1.69 -2.26
O -1.14 1.38 -1.14
H -1.68 -1.17 1.84
H -1.42 0.27 2.86
H 0.72 -1.30 1.92
H 0.88 0.44 2.17
H 2.38 -0.40 -0.42
H 1.99 0.45 -2.71
H 0.58 -0.63 -2.65

Saddle point (Å), 24.8 kcal/mol above the start
Br -1.34 -1.93 -1.89
C -0.75 0.86 -0.06
O -1.64 0.81 0.90
C -1.10 -0.05 1.95
C 0.41 -0.09 1.72
C 0.50 0.30 0.27
C 1.33 -0.14 -0.74
C 0.97 0.11 -2.08
S 0.11 1.63 -2.33
O -1.16 1.38 -1.17
H -1.56 -1.03 1.80
H -1.41 0.38 2.89
H 0.82 -1.08 1.91
H 0.93 0.62 2.36
H 2.11 -0.86 -0.51
H 1.62 -0.15 -2.90
H -0.02 -0.87 -2.14

Product (Å), +10.9 kcal/mol from the start
Br -1.41 -2.56 -1.46
C -0.71 0.84 -0.14
O -1.65 0.89 0.81
C -1.12 0.13 1.93
C 0.36 -0.18 1.62
C 0.46 0.25 0.19
C 1.40 -0.10 -0.84
C 1.35 0.53 -2.04
S 0.24 1.86 -2.21
O -1.10 1.25 -1.35
H -1.73 -0.77 2.01
H -1.26 0.75 2.82
H 0.57 -1.25 1.75
H 1.03 0.37 2.28
H 2.07 -0.94 -0.70
H 1.92 0.23 -2.91
H -0.60 -1.44 -1.79

Bond lengths, start to saddle to product (Å; atoms in order): Br1-C2 2.08, 3.40, 3.72; C8-H17 1.09, 1.39, 2.78; Br1-H17 2.99, 1.71, 1.42


C=C(OC=N)OCCCl → C#N.CC(=O)OCCCl (loss of hydrogen cyanide)

Start (Å)
C -0.66 0.78 -2.25
C -0.07 0.51 -1.10
O 1.15 1.04 -0.76
C 2.22 0.17 -0.74
N 2.25 -1.04 -1.09
O -0.61 -0.32 -0.17
C -0.44 0.08 1.19
C -1.41 -0.76 1.98
Cl -1.25 -0.35 3.71
H -0.14 1.37 -2.99
H -1.65 0.41 -2.44
H 3.09 0.69 -0.37
H 1.35 -1.37 -1.42
H -0.67 1.14 1.30
H 0.58 -0.10 1.52
H -1.19 -1.81 1.87
H -2.43 -0.56 1.69

Saddle point (Å), 25.6 kcal/mol above the start
C -0.14 -0.11 -2.24
C -0.06 0.33 -0.92
O 0.81 1.18 -0.54
C 2.42 0.56 -0.99
N 2.47 -0.30 -1.83
O -0.79 -0.34 -0.00
C -0.48 -0.11 1.37
C -1.75 -0.42 2.13
Cl -1.44 -0.25 3.87
H 0.09 0.61 -3.00
H -0.85 -0.89 -2.48
H 3.00 1.18 -0.34
H 1.30 -0.51 -2.15
H -0.18 0.92 1.53
H 0.33 -0.77 1.69
H -2.08 -1.44 1.95
H -2.54 0.27 1.86

Product (Å), -27.6 kcal/mol from the start
C -0.19 -0.10 -2.07
C 0.09 0.23 -0.64
O 1.13 0.66 -0.22
C 3.63 -0.25 -1.77
N 4.38 -0.83 -2.43
O -0.97 -0.01 0.15
C -0.76 0.28 1.54
C -2.01 -0.18 2.24
Cl -1.86 0.15 3.98
H 0.10 0.75 -2.69
H -1.23 -0.35 -2.23
H 2.91 0.27 -1.17
H 0.43 -0.95 -2.36
H -0.60 1.35 1.67
H 0.12 -0.25 1.91
H -2.16 -1.25 2.12
H -2.89 0.35 1.88

Changing bonds at start, saddle and product (Å; atoms numbered as listed): O3-C4 1.38, 1.79, 3.08; N5-H13 1.02, 1.23, 3.94; C1-H13 3.06, 1.50, 1.09